Computed reactions, easiest found (gas phase, no zero-point energy; relative to separate molecules; products apart, ions in contact; closed-shell steps only; machine-learned potential)

product, barrier, reaction energy (kJ/mol)

From CC1(CN)OO1.N=NC(F)CO
CC([O-])(O)CN.N#[N+]C(F)CO	119 ± 9	-108 ± 9

From C=C(CC)OCOCS
C=C(CC)OCO.C=S	187 ± 3	66 ± 3
CCC1CSCOCO1	252 ± 9	-67 ± 3
C=O.CCC(=O)CCS	310 ± 3	-28 ± 3  (loss of formaldehyde)
C=C(CC)OC=O.CS	329 ± 3	-37 ± 3  (loss of methanethiol)
C=C=CC.OCOCS	348 ± 3	119 ± 3

From F[C@@]1(Cl)[C@@H]2CC[C@@H]21
FC1=CCCC1Cl	98 ± 9	-137 ± 2
FC1(Cl)C=CCC1	270 ± 9	-151 ± 2

From CC(C)(O)C#CCl
CC(C)=C=C(O)Cl	257 ± 2	-27 ± 2  ([1,3] shift of a group)
C=C(C)C#CCl.O	290 ± 2	49 ± 2  (loss of water)
CC1(C)O/C1=C/Cl	336 ± 2	-13 ± 2
C.CC(=O)C#CCl	380 ± 2	40 ± 2  (loss of methane)
CC1(C)OC=C1Cl	414 ± 2	-33 ± 2

From C=CC(=C=O)CCF
O=C1CC=C1CCF	124 ± 2	-2 ± 2  (ring closure (ring of 4))
C=CC(=C=O)C=C.F	274 ± 2	48 ± 2  (loss of hydrogen fluoride)
C/C=C1/C(=O)C1CF	286 ± 2	112 ± 2
O=C1CC/C1=C\CF	369 ± 9	4 ± 2

From C=NSCC(=C)O
C=C(O)CCN=S	113 ± 2	69 ± 9  ([3,3] sigmatropic shift)
C=C(O)C=S.C=N	256 ± 2	47 ± 2
C=NSCC(C)=O	261 ± 2	-36 ± 2  ([1,3] hydrogen shift)
C=C=CSN=C.O	327 ± 2	136 ± 2  (loss of water)

From C=C1CN(O)C1.COP(O)CS
COP(O)CSC1(C)CN(O)C1	183 ± 4	-120 ± 4  (addition)
COP(CS)OCC1CN(O)C1	239 ± 4	-63 ± 4  (addition)
COP(O)CSCC1CN(O)C1	277 ± 4	-110 ± 4  (addition)

From C=CCC1(O)CC(=C)C1
C=CCC(=O)CC(=C)C	189 ± 2	-69 ± 2
OC12C=C(CCCC1)C2	240 ± 2	20 ± 2
C=CCC1=CC(=C)C1.O	300 ± 2	72 ± 2  (loss of water)
C=CC=C1CC(=C)C1.O	305 ± 2	59 ± 2  (loss of water)
C=C1CC(=O)C1.C=CC	368 ± 2	56 ± 2  (loss of propene)

From CC(C)(Br)Br
Br.C=C(C)Br	217 ± 2	84 ± 2  (loss of hydrogen bromide)
CC(Br)CBr	299 ± 1	-6 ± 1
BrC1(Br)CC1.[H][H]	499 ± 9	211 ± 1  (loss of hydrogen)

From CCSC(Cl)/C(O)=N\C
CCSC(Cl)C(=O)NC	135 ± 3	-64 ± 3  ([1,3] hydrogen shift)
C=N/C(O)=C/SCC.Cl	184 ± 3	65 ± 3  (loss of hydrogen chloride)
CC=S.CN/C(O)=C/Cl	206 ± 3	109 ± 3
C=N/C(O)=C/Cl.CCS	262 ± 3	103 ± 3
CCSC(O)/C(Cl)=N/C	300 ± 3	7 ± 3
CCSC(Cl)=C=NC.O	316 ± 3	127 ± 3  (loss of water)

From C=C=COC(O)NCO
C=CC=O.O=CNCO	81 ± 3	-109 ± 3
C=CC=O.O/C=N\CO	139 ± 3	-52 ± 3
C=CC=O.O/C=N/CO	160 ± 3	-51 ± 3
C=C=CO/C=N/CO.O	261 ± 3	57 ± 3  (loss of water)

From [BH3-]/[O+]=C1\C=C(C2CC2)C(=O)O1
BOC1C=C(C2CC2)C(=O)O1	69 ± 3	-125 ± 3  ([1,3] hydrogen shift)
[BH3-]/[O+]=C1\C/C(=C\C=C)C(=O)O1	276 ± 3	-36 ± 3